Computed reactions, easiest found (electronic energies, gas phase; products apart; closed-shell steps only; from a machine-learned potential, ±0.5 kcal/mol)

reactant: CC(=C/N)/N=C/O
product: C/C(=C/N)NC=O
barrier: 35.6 kcal/mol
reaction energy: -10.4 kcal/mol

reactant: CC(=C/N)/N=C/O
product: C/C(C=N)=N/CO
barrier: 40.6 kcal/mol
reaction energy: 12.5 kcal/mol

reactant: CC(=C/N)/N=C/O
product: CC1=N[C@H](O)[C@@H]1N
barrier: 47.7 kcal/mol
reaction energy: 13.2 kcal/mol


reactant: CNCC(C)NOC
product: CNCC(C)=N.CO
barrier: 60.9 kcal/mol
reaction energy: -23.0 kcal/mol

reactant: CNCC(C)NOC
product: C=CCNC.CON
barrier: 75.6 kcal/mol
reaction energy: 24.6 kcal/mol